Calculated reactions, lowest barriers found (gas phase, no zero-point energy; reactants and products apart; closed-shell steps only)

Fc1nsos[nH]c1=S.O=CPF

| product | reaction energy (kJ/mol) | barrier (kJ/mol) |
|---|---|---|
| OC(PF)n1sosnc(F)c1=S | -60 ± 4 | 149 ± 4 |

C[C@]1(Br)N2O[C@@H]2[C@]1(O)Cl

| product | reaction energy (kJ/mol) | barrier (kJ/mol) |
|---|---|---|
| Br.C/C(=N/C=O)C(=O)Cl | -225 ± 3 | 151 ± 9 |
| C[C@@]1(Br)C(=O)[C@H]2ON21.Cl | 38 ± 3 | 168 ± 3 |

C=C1NO[C@]2(C)C[C@H]1CO2

| product | reaction energy (kJ/mol) | barrier (kJ/mol) |
|---|---|---|
| CC1=NO[C@]2(C)C[C@H]1CO2 | -60 ± 3 | 224 ± 3 |
| CC(=O)CC1COCC1=N | -144 ± 3 | 263 ± 3 |
| [CH-]=C1[NH2+]O[C@]2(C)C[C@H]1CO2 | 261 ± 3 | 290 ± 3 |
| C[C@@]12C[C@@H](CO1)[C@H]1CN1O2 | 61 ± 3 | 292 ± 3 |
| C=C1OCC(C)C(=C)NO1 | 81 ± 3 | 434 ± 3 |

NNC#CC(N)(O)F

| product | reaction energy (kJ/mol) | barrier (kJ/mol) |
|---|---|---|
| F.NNC#CC(N)=O | -27 ± 2 | 97 ± 2 |
| F.N=C(O)C#CNN | 21 ± 2 | 156 ± 3 |
| C#CNN.NC(=O)F | -18 ± 2 | 240 ± 2 |